Partners for CC(=O)CC1C=CCC1: lowest calculated barriers found (gas phase, electronic energies; relative to separate molecules; closed-shell steps only)

barrier and reaction energy in kJ/mol
ozone → CC(=O)C[C@H]1CC[C@H]2OOO[C@@H]12   8 ± 2   -259 ± 2
dimethylborane → CB(C)[C@H]1CCC[C@@H]1CC(C)=O   16 ± 4   -127 ± 4
hydroxyborane → CC(=O)C[C@H]1CC[C@H](BO)C1   62 ± 3   -123 ± 3
formonitrile oxide → CC(=O)C[C@H]1CC[C@@H]2ON=C[C@H]12   64 ± 4   -204 ± 4
phosphaethene → CC(=O)CC1=CC(CP)CC1   88 ± 3   -111 ± 3
acetic acid → CC(=O)C[C@H]1CC[C@@H](OC(C)=O)C1   132 ± 2   -66 ± 2
silane → C[C@H](C[C@@H]1C=CCC1)O[SiH3]   149 ± 3   -155 ± 3
hydrogen cyanide → CC(=O)C[C@H]1CC=C[C@@H]1C=N   152 ± 3   -44 ± 3
water → CC(=O)C[C@H]1CCC[C@H]1O   222 ± 2   -52 ± 2
phosphine → C[C@H](C[C@@H]1C=CCC1)OP   276 ± 3   -58 ± 3